[R]CC([SiH3])CO (loss of water): computed barriers for 5 substituents R (gas phase, no zero-point energy; products apart; closed-shell steps only; lowest routes found; ±2 kJ/mol)

R = propynyl: CC#CCC([SiH3])CO → C=C([SiH3])CC#CC.O

barrier relative to R = H, reaction energy (kJ/mol)
H: 0, 39
propynyl: 1, 44
cyano: 5, 47
vinyl: 5, 42
carboxy: 9, 48
(R = H: 279 kJ/mol)